Computed reactions, easiest found (gas phase, no zero-point energy; products apart)

# CC(=O)[C@@]1(C)N[C@@H]1Cl

| product | barrier (kJ/mol) | reaction energy (kJ/mol) |
|---|---|---|
| C/C([O-])=C(C)/[NH+]=C/Cl | 165 ± 2 | 37 ± 2 |
| CC(=O)C1(C)C=N1.Cl | 224 ± 2 | 108 ± 2 |
| C[C@]1(O)N2[C@H](Cl)[C@]21C | 232 ± 2 | 111 ± 2 |
| CC(=O)C(C)(Cl)C=N | 235 ± 9 | -44 ± 2 |
| C/C(O)=C(\C)N[C]Cl | 255 ± 2 | 124 ± 2 |
| C=C(O)[C@@]1(C)N[C@@H]1Cl | 291 ± 2 | 53 ± 2 |